Calculated reactions, lowest barriers found (gas phase, no zero-point energy; reactants and products apart; closed-shell steps only)

Start: CCCC(C)(F)C(C)(C)O

| product | barrier (kcal/mol) | reaction energy (kcal/mol) | kind |
|---|---|---|---|
| C=C(CCC)C(C)(C)O.F | 53.5 ± 0.7 | 18.6 ± 0.7 | loss of hydrogen fluoride |
| C=C(C)C(C)(F)CCC.O | 70.7 ± 0.7 | 16.4 ± 0.7 | loss of water |
| C.CCCC(C)(F)C(C)=O | 92.5 ± 0.7 | 8.0 ± 0.7 | loss of methane |
| C=C.CC(C)(O)C(C)(C)F | 95.0 ± 2.1 | 24.2 ± 0.7 | loss of ethylene |
| C=C(F)C(C)(C)O.CCC | 120.7 ± 0.7 | 26.9 ± 0.7 |  |

Start: CCC1C=C(OC)C1=O

| product | barrier (kcal/mol) | reaction energy (kcal/mol) | kind |
|---|---|---|---|
| CC/C=C/C(=C=O)OC | 32.9 ± 0.4 | 12.5 ± 0.4 | ring opening |
| CC/C=C\C(=C=O)OC | 36.1 ± 0.4 | 14.4 ± 0.4 | ring opening |
| C/C=C\CC(=C=O)OC | 71.5 ± 0.4 | 15.5 ± 0.4 |  |
| C/C=C/CC(=C=O)OC | 72.0 ± 0.4 | 14.9 ± 0.4 |  |
| CC[C@@H]1C(=O)[C@H]1C(C)=O | 75.0 ± 0.4 | -5.2 ± 0.4 |  |
| COC1=C[C@@H]2CC[C@]12O | 82.1 ± 2.0 | 20.5 ± 0.4 |  |

Start: C=C=C(C=N)OC=C

| product | barrier (kcal/mol) | reaction energy (kcal/mol) | kind |
|---|---|---|---|
| C=C1CC=[O+][C-]1C=N | 30.8 ± 0.6 | 2.4 ± 2.1 | ring closure (ring of 5) |
| N=CC#CCCC=O | 32.7 ± 0.6 | -17.8 ± 0.6 | [3,3] sigmatropic shift |
| C=C=C=CNCC=O | 52.4 ± 0.6 | -4.8 ± 0.6 | [3,3] sigmatropic shift |
| C#C/C(=C\N)OC=C | 52.6 ± 0.6 | 0.0 ± 0.6 | [1,5] hydrogen shift |
| C=C=O.CC#CC=N | 53.9 ± 0.6 | 1.8 ± 0.6 | loss of ketene |
| C#C.C=CC(=O)C=N | 58.8 ± 0.6 | 7.4 ± 0.6 | loss of acetylene |
| C=C=C1C=NC(C)O1 | 70.2 ± 0.6 | -24.8 ± 0.6 |  |

Start: CC1=C([C@@H](C)[C@@](C)(N)Br)C1

| product | barrier (kcal/mol) | reaction energy (kcal/mol) | kind |
|---|---|---|---|
| Br.C=C(N)C(C)C1=C(C)C1 | 22.9 ± 0.7 | 22.9 ± 0.7 | loss of hydrogen bromide |
| Br.CC1=C(/C(C)=C(\C)N)C1 | 68.2 ± 0.7 | 15.9 ± 0.7 | loss of hydrogen bromide |

Start: NCCCCOC(=O)Br

| product | barrier (kcal/mol) | reaction energy (kcal/mol) | kind |
|---|---|---|---|
| C=CCCN.O=C(O)Br | 48.9 ± 0.6 | 17.2 ± 0.6 |  |
| C=CCCOC(=O)Br.N | 71.8 ± 0.6 | 15.2 ± 0.6 | loss of ammonia |
| NC[C@@H]1CCO[C@@H](Br)O1 | 93.2 ± 0.6 | 11.4 ± 0.6 |  |
| NCC(CCO)C(=O)Br | 93.9 ± 0.6 | 5.5 ± 0.6 |  |
| NCCCC=O.O[C]Br | 106.2 ± 0.6 | 69.7 ± 0.6 |  |
| C=N.CCCOC(=O)Br | 106.7 ± 0.6 | 21.4 ± 0.6 |  |

Start: CC1(CO)CC1=C=S

| product | barrier (kcal/mol) | reaction energy (kcal/mol) | kind |
|---|---|---|---|
| C/C(=C/O)CC#CS | 34.4 ± 0.6 | -2.4 ± 0.6 |  |
| C=C(CO)CC#CS | 36.6 ± 0.6 | 3.4 ± 0.6 |  |
| CC12COC(S)=C1C2 | 54.3 ± 0.6 | 16.1 ± 0.6 |  |
| C/C(=C\O)CC=C=S | 58.1 ± 0.6 | -13.9 ± 0.6 |  |
| C=O.CC1=C(C=S)C1 | 64.0 ± 0.6 | 32.6 ± 0.6 | loss of formaldehyde |

Start: CC1(C)NCCC1CO

| product | barrier (kcal/mol) | reaction energy (kcal/mol) | kind |
|---|---|---|---|
| C=C(C)C(CO)CCN | 69.3 ± 0.6 | 12.1 ± 0.6 |  |
| C=C1CCNC1(C)C.O | 72.8 ± 0.6 | 9.9 ± 0.6 | loss of water |
| CC1(C)[NH2+]C[CH-]C1CO | 78.0 ± 0.6 | 67.1 ± 0.6 | hydrogen shift |
| C=O.CC1(C)CCCN1 | 93.2 ± 0.6 | 19.3 ± 0.6 | loss of formaldehyde |
| CC1(C)N=CCC1CO.[H][H] | 102.5 ± 0.6 | 24.4 ± 0.6 | loss of hydrogen |

Start: C[Si@@H]1CN[C@@H](F)OC1

| product | barrier (kcal/mol) | reaction energy (kcal/mol) | kind |
|---|---|---|---|
| C[SiH]1CN=COC1.F | 35.4 ± 0.6 | 12.2 ± 0.6 | loss of hydrogen fluoride |
| C[Si]1(C)CNC(F)O1 | 61.6 ± 0.6 | -46.7 ± 0.6 |  |
| C[SiH](CO)C/N=C\F | 65.5 ± 0.6 | 10.6 ± 0.6 |  |
| C[SiH](CF)COC=N | 91.2 ± 0.6 | 11.7 ± 0.6 |  |

Start: C#CC1=C2C(ONC=N1)P2C

| product | barrier (kcal/mol) | reaction energy (kcal/mol) | kind |
|---|---|---|---|
| CP1C=C=C2N=CNOC=C21 | 22.1 ± 2.1 | 0.1 ± 2.1 | [1,5] shift of a group |
| C#CC(=N/C=N)/C(C=O)=P\C | 24.5 ± 0.8 | -44.8 ± 0.8 |  |
| C#CC1=NC=NO[C@@H]2[C@H]1P2C | 63.3 ± 0.8 | -13.7 ± 0.8 | [1,5] hydrogen shift |
| CC=C=C1N=CNOC2P=C12 | 67.4 ± 0.8 | -2.1 ± 0.8 | [1,5] shift of a group |
| C#CC1=NCNO[C@@H]2P3C[C@]123 | 71.6 ± 0.8 | 8.8 ± 0.8 |  |

Start: C=C(N)N(O)C1=C=NCC1

| product | barrier (kcal/mol) | reaction energy (kcal/mol) | kind |
|---|---|---|---|
| NC1=[N+](O)[C-]2CCN=C2C1 | 2.2 ± 0.7 | -42.0 ± 0.7 | ring closure (ring of 5) |

Start: C/C(=C\F)NO.C/C(Br)=C(/N)F

| product | barrier (kcal/mol) | reaction energy (kcal/mol) | kind |
|---|---|---|---|
| C/C(=N\O)[C@@H](F)[C@](N)(F)[C@@H](C)Br | 26.7 ± 0.8 | -45.2 ± 0.8 | addition |
| C[C@](Br)(C(=N)F)[C@](C)(CF)NO | 29.9 ± 0.8 | -27.7 ± 0.8 | addition |
| C[C@@H](NO)[C@@H](F)[C@](C)(Br)C(=N)F | 31.9 ± 0.9 | -31.5 ± 0.8 | addition |

Start: C=C=C/C(C)=C\NCl

| product | barrier (kcal/mol) | reaction energy (kcal/mol) | kind |
|---|---|---|---|
| C=C/C=C(C)\C=N\Cl | 19.2 ± 0.6 | -24.3 ± 0.6 | [1,5] hydrogen shift |
| C=C(Cl)/C=C(/C)C=N | 21.9 ± 0.6 | -41.9 ± 0.6 | [1,5] shift of a group |
| C=C(Cl)/C=C(\C)C=N | 30.9 ± 2.1 | -41.3 ± 0.6 | [1,5] shift of a group |